Computed reactions, easiest found (gas phase, electronic energies; relative to separate molecules; from a machine-learned potential, ±0.5 kcal/mol)

# O/C=C\S.O=CO
- O=COC(O)CS: barrier 25.2 kcal/mol, reaction energy -17.5 kcal/mol
- OC(O)C(O)C=S: barrier 25.9 kcal/mol, reaction energy 1.8 kcal/mol
- O=CC(S)C(O)O: barrier 26.4 kcal/mol, reaction energy -6.9 kcal/mol
- O/C=C\SC(O)O: barrier 34.7 kcal/mol, reaction energy 2.4 kcal/mol
- O=COC(S)CO: barrier 40.4 kcal/mol, reaction energy -8.0 kcal/mol
- OC(O)O/C=C\S: barrier 40.7 kcal/mol, reaction energy 2.7 kcal/mol
- OCOC(O)C=S: barrier 48.1 kcal/mol, reaction energy 10.2 kcal/mol
- O=CC(S)OCO: barrier 65.5 kcal/mol, reaction energy 7.7 kcal/mol

* * *

# C#[N+][O-].CC(=O)O/C=C/O
- CC(=O)O[C@H]1C=NO[C@@H]1O: barrier 12.9 kcal/mol, reaction energy -51.9 kcal/mol

* * *

# C#[N+][O-].O/C=C/S
- O[C@H]1ON=C[C@@H]1S: barrier 12.9 kcal/mol, reaction energy -49.7 kcal/mol
- O/C=C/S/C=N\O: barrier 15.2 kcal/mol, reaction energy -34.5 kcal/mol
- C=[N+]([O-])C(O)C=S: barrier 20.8 kcal/mol, reaction energy -22.6 kcal/mol
- O/N=C\O/C=C/S: barrier 29.6 kcal/mol, reaction energy -23.5 kcal/mol

* * *

# C#[N+][O-].CO/C=C\O
- CO[C@H]1ON=C[C@H]1O: barrier 12.9 kcal/mol, reaction energy -48.1 kcal/mol
- CO[C@H]1C=NO[C@H]1O: barrier 18.2 kcal/mol, reaction energy -46.1 kcal/mol
- CO/C=C\O/C=N\O: barrier 30.3 kcal/mol, reaction energy -22.0 kcal/mol
- C=[N+]([O-])C(C=O)OC: barrier 33.0 kcal/mol, reaction energy -24.9 kcal/mol

* * *

# C#[N+][O-].O/C=C\C1CC1
- O/N=C\O/C=C\C1CC1: barrier 29.8 kcal/mol, reaction energy -23.6 kcal/mol
- O/C=C\C1(/C=N\O)CC1: barrier 41.8 kcal/mol, reaction energy -36.6 kcal/mol

* * *

# C#C/C=C/O.C#[N+][O-]
- C#C[C@H]1C=NO[C@@H]1O: barrier 13.3 kcal/mol, reaction energy -45.0 kcal/mol